Calculated reaction energies (gas phase, electronic energies; products apart; closed-shell steps only; machine-learned potential, ±0.5 kcal/mol)

reaction, reaction energy (kcal/mol)
OC[C@@H]1O[C@H]1C1CC1 -> O=CC(CO)C1CC1 | -19
OC[C@@H]1O[C@H]1C1CC1 -> O=C(CO)CC1CC1 | -24
OC[C@@H]1O[C@H]1C1CC1 -> O=C(CCO)C1CC1 | -29
OC[C@@H]1O[C@H]1C1CC1 -> OCC(O)C=C1CC1 | 0
OC[C@@H]1O[C@H]1C1CC1 -> C=C1OC1C1CC1.O | 19
OC[C@@H]1O[C@H]1C1CC1 -> C=COC(O)C1CC1 | -10
OC[C@@H]1O[C@H]1C1CC1 -> C1CC1C1CO1.C=O | 23
CO[C@@H]1O[C@@H]1C(=O)O -> COCC(=O)C(=O)O | -16
CO[C@@H]1O[C@@H]1C(=O)O -> COC(=O)CC(=O)O | -45
COC[C@@H]1O[C@@H]1CCO -> COCC(C=O)CCO | -20
COC[C@@H]1O[C@@H]1CCO -> COCC(O)/C=C/CO | -11
COC[C@@H]1O[C@@H]1CCO -> COCC(=O)CCCO | -25
COC[C@@H]1O[C@@H]1CCO -> CO/C=C/C(O)CCO | -14
COC[C@@H]1O[C@@H]1CCO -> COCCC(=O)CCO | -28
COC[C@@H]1O[C@@H]1CCO -> C=C[C@H]1O[C@H]1COC.O | 13
COC[C@@H]1O[C@@H]1CCO -> C=C1OC1CCO.CO | 22
C=C[C@@H]1O[C@@H]1O -> C=CC(O)C=O | -14
ClC[C@@H]1O[C@H]1c1cccs1 -> O=C(CCl)Cc1cccs1 | -23
ClC[C@@H]1O[C@H]1c1cccs1 -> O=C(CCCl)c1cccs1 | -29
ClC[C@@H]1O[C@H]1c1cccs1 -> O=C(/C=C1\CC=CS1)CCl | -10
CS[C@@H]1O[C@@H]1CC(C)=O -> CSC(C=O)CC(C)=O | -23
CS[C@@H]1O[C@@H]1CC(C)=O -> CSCC(=O)CC(C)=O | -25
CS[C@@H]1O[C@@H]1CC(C)=O -> CSC(O)/C=C/C(C)=O | -14
CS[C@@H]1O[C@@H]1CC(C)=O -> CSC(=O)CCC(C)=O | -36
CS[C@@H]1O[C@@H]1CC(C)=O -> C=C(O)C[C@H]1O[C@H]1SC | 11
C[Si](C)(C)[C@@H]1O[C@H]1C1CCC1 -> C[Si](C)(C)C(C=O)C1CCC1 | -23
C[Si](C)(C)[C@@H]1O[C@H]1C1CCC1 -> C[Si](C)(C)CC(=O)C1CCC1 | -31
C[Si](C)(C)[C@@H]1O[C@H]1C1CCC1 -> C=CCC[C@@H]1O[C@H]1[Si](C)(C)C | -3
CC#C[C@@H]1O[C@@H]1N(C)C -> CC#CCC(=O)N(C)C | -42